Computed reactions and barriers (gas phase, no zero-point energy; products apart; closed-shell steps only; machine-learned potential)

CCOC(=S)[C:1](=[NH:2])[CH:3]=[NH:4]>>CCOC(=S)[C:1]#[N:2].[CH:3][NH2:4]
broken C1–C3, N2–H5; formed N4–H5
activation energy 233 ± 3 kJ/mol   energy change 242 ± 3 kJ/mol

CCO[C:1](C(C=N)=[NH:3])=[S:2]>>CCO[C:1]1([SH:2])C(C=N)=[N:3]1
broken N3–H4; formed C1–N3, S2–H4
activation energy 246 ± 9 kJ/mol   energy change 153 ± 3 kJ/mol

CCOC(=S)C(=[NH:1])[CH:2]=N>>CCOC(=S)C([NH2:1])=[C:2]=N
broken C2–H3; formed N1–H3
activation energy 299 ± 3 kJ/mol   energy change 30 ± 3 kJ/mol

CCOC(=S)[C:1](=[NH:2])[CH:3]=N>>CCOC(=S)[C:1]#[N:2].N=[CH2:3]
broken C1–C3, N2–H4; formed C3–H4
activation energy 434 ± 9 kJ/mol   energy change 93 ± 3 kJ/mol


CC(CB[OH:1])CC([OH:2])=[C:3]=O>>CC(CB[OH:1])CC(=[O:2])[CH:3]=O
broken O1–H4, O2–H5; formed O1–H5, C3–H4
activation energy 211 ± 3 kJ/mol   energy change -80 ± 3 kJ/mol

CC(CBO)C[C:1]([OH:2])=[C:3]=O>>CC(CBO)C[CH:1]=[O:2].[O+]#[C-:3]
broken C1–C3, O2–H4; formed C1–H4
activation energy 238 ± 3 kJ/mol   energy change -78 ± 3 kJ/mol

OBCC(CC(O)=[C:2]=[O:3])[CH3:1]>>OBCC1CC(O)=[C:2]([OH:3])[CH2:1]1
broken C1–H4; formed C1–C2, O3–H4
activation energy 275 ± 3 kJ/mol   energy change -90 ± 3 kJ/mol


CCC(N)(F)CC1=[CH:1][N:2]1[OH:3]>>CC[C@](N)(F)CC1=[N:2][C@@H:1]1[OH:3]
broken N2–O3; formed C1–O3
activation energy 96 ± 3 kJ/mol   energy change -234 ± 3 kJ/mol

CCC(N)(F)CC1=[CH:1][N:2]1[OH:3]>>CCC(N)(F)CC(=[CH2:1])[N:2]=[O:3]
broken C1–N2, O3–H4; formed C1–H4
activation energy 151 ± 9 kJ/mol   energy change -148 ± 3 kJ/mol

CCC(N)(F)[CH2:1]C1=C[N:2]1[OH:3]>>CCC(N)(F)/[CH:1]=C1C=[N:2]\1.[OH2:3]
broken C1–H4, N2–O3; formed O3–H4
activation energy 171 ± 3 kJ/mol   energy change -110 ± 3 kJ/mol

CC[C:1](F)([NH2:2])[CH2:3]C1=[CH:4]N1O>>CC[C:1](F)=[NH:2].ON1C(=[CH2:3])[CH2:4]1
broken C1–C3, N2–H5; formed C4–H5
activation energy 222 ± 3 kJ/mol   energy change 25 ± 3 kJ/mol

CCC(N)(F)C[C:1]1=CN1[OH:2]>>CC[C@](N)(F)C[C@@H:1]1C=[N+]1[O-:2]
broken O2–H3; formed C1–H3
activation energy 257 ± 4 kJ/mol   energy change -21 ± 3 kJ/mol